Calculated reactions, lowest barriers found (gas phase, no zero-point energy; products apart; closed-shell steps only; machine-learned potential)

C=C(NC=S)C1(C)CN1
* C=C(/N=C/S)C1(C)CN1, barrier 175 ± 3 kJ/mol, energy change 44 ± 3 kJ/mol
* CC1=C(NC=S)CNC1, barrier 239 ± 9 kJ/mol, energy change -77 ± 3 kJ/mol
* C/C(C=N)=C(/C)NC=S, barrier 271 ± 9 kJ/mol, energy change -65 ± 3 kJ/mol
* C#CC1(C)CN1.N=CS, barrier 310 ± 3 kJ/mol, energy change 206 ± 3 kJ/mol
* C/C(=N/C=S)C1(C)CN1, barrier 317 ± 3 kJ/mol, energy change 32 ± 3 kJ/mol


C=C(CC=O)/C(=C/NC)CC
* C=C(C)/C(=C/NC)CC.[C-]#[O+], barrier 202 ± 3 kJ/mol, energy change 1 ± 3 kJ/mol


CN(/C=C/C(N)NN)ON
* CN(C/C=C/N)ON.N=N, barrier 224 ± 3 kJ/mol, energy change 77 ± 3 kJ/mol
* CN(/C=C/C=N/N)ON.N, barrier 242 ± 3 kJ/mol, energy change 10 ± 3 kJ/mol